[4+2] cycloaddition, calculated (gas phase, no zero-point energy; relative to separate molecules; closed-shell steps only; ±0.8 kcal/mol)

(barrier; kcal/mol)
- C=C(N)C(=C)Cl.CC(F)C=O → C[C@@H](F)[C@H]1CC(N)=C(Cl)CO1: 15.3
- C1=NN=CNC1.CS/C=C/CO → CS[C@@H]1[C@@H](CO)[C@@H]2CN[C@H]1N=N2: 16.7
- C1=NN=CNC1.CS/C=C/CO → CS[C@@H]1[C@@H](CO)[C@H]2N=N[C@@H]1CN2: 20.9
- BrC1=NC=NC1.BrC1CC=CS1 → Br[C@@H]1C[C@H]2[C@@H](S1)N1C=N[C@]2(Br)C1: 21.8
- OCO/C=C/Br.Oc1ccco1 → OCO[C@@H]1[C@@H](Br)[C@H]2C=C[C@]1(O)O2: 22.5
- C#C/C(O)=C\N.C=COC=O → N[C@@H]1C(O)=C=CC[C@@H]1OC=O: 25.9
- BrC1=NC=NC1.BrC1CC=CS1 → Br[C@@H]1C[C@H]2[C@@H](S1)[C@@]1(Br)CN2C=N1: 27.2
- C/C(O)=C1/CP1.C=C=C=C(N)O → C[C@@]1(O)[C@@]2(CC#C[C@@]1(N)O)CP2: 30.1
- C/C(O)=C1/CP1.C=C=C=C(N)O → C[C@@]1(O)CC#C[C@](N)(O)[C@]12CP2: 32.6
- N#CC1CN=N1.N=NC1=CCO1 → C1N=N[C@@H]1C1=N[C@@H]2COC2=NN1: 38.1
- CNSC(=O)O.NC1=CCC=N1 → CNS[C@@]1(O)O[C@@H]2C[C@H]1N=C2N: 38.7
- C=C1C=CNC1.O=C(F)C1=COO1 → F[C@@]1(C2=COO2)OCC2=C[C@H]1NC2: 53.5